Computed reactions and their energies (gas phase, electronic energies; reactants and products apart; ±0.7 kcal/mol)

reactant: CC(=[S:1])[C@H:2]1C[Si@@H:3]1O
product: CC1=[CH:2]C[SiH:3](O)[S:1]1
bonds: broken C2–Si3; formed S1–Si3
reaction energy: -47.8 kcal/mol

reactant: CC(=[S:1])[C@H:2]1C[Si@@H:3]1O
product: C/C([SH:1])=[CH:2]/C[Si-:3]=[OH+]
bonds: broken C2–Si3, Si3–H4; formed S1–H4
reaction energy: +6.2 kcal/mol

reactant: O[Si@H]1C[C@@H]1C([CH3:1])=[S:2]
product: O[Si@H]1C[C@@H]1C(=[CH2:1])[SH:2]
bonds: broken C1–H3; formed S2–H3
reaction energy: +10.3 kcal/mol


reactant: NN[C:1](=O)[Cl:2].N[NH:3]SCS
product: NN[C:1](=O)[N:3](N)SCS.[ClH:2]
bonds: broken C1–Cl2, N3–H4; formed C1–N3, Cl2–H4
reaction energy: -11.5 kcal/mol

reactant: NN[C:1](=O)[Cl:2].SCSN[NH2:3]
product: NN[C:1](=O)[NH:3]NSCS.[ClH:2]
bonds: broken C1–Cl2, N3–H4; formed C1–N3, Cl2–H4
reaction energy: -10.1 kcal/mol

reactant: NNSC[SH:3].O=C(Cl)[NH:2][NH2:1]
product: NNSC[SH:3].[O-]/C(Cl)=[N:2]\[NH3+:1]
bonds: broken N2–H4, S3–H5; formed N1–H5, H4–S3
reaction energy: +19.1 kcal/mol

reactant: NN[C:1](Cl)=[O:2].N[NH:3]SCS
product: NN[C:1](Cl)([OH:2])[N:3](N)SCS
bonds: broken N3–H4; formed C1–N3, O2–H4
reaction energy: -2.6 kcal/mol


reactant: C=C(Br)[C@@]1(C)[C@H:1]([NH2:2])[C@@H:3]1[CH2:4][Cl:5]
product: C=C(Br)C(C)([CH:1]=[NH:2])[CH:3]=[CH2:4].[ClH:5]
bonds: broken C1–C3, N2–H6, C4–Cl5; formed Cl5–H6
reaction energy: +13.0 kcal/mol

reactant: C[C@:2]1(C(Br)=[CH2:1])[C@H](N)[C@@H:3]1CCl
product: C[C:2]1=C(Br)[CH2:1][C@@H:3](CCl)[C@H]1N
bonds: broken C2–C3; formed C1–C3
reaction energy: -26.0 kcal/mol

reactant: C=C(Br)[C@@]1(C)[C@H](N)[C@@H:1]1[CH2:2][Cl:3]
product: C=C(Br)[C@@]1(C)[C@H](N)[C:1]1=[CH2:2].[ClH:3]
bonds: broken C1–H4, C2–Cl3; formed Cl3–H4
reaction energy: +29.6 kcal/mol